Computed reactions, easiest found (gas phase, electronic energies; reactants and products apart)

# C=C1ONCCC=C1CN
1. CC(=O)/C(=C\CC=N)CN; barrier 133 ± 3 kJ/mol, reaction energy -167 ± 3 kJ/mol
2. CC1=C(CN)C=CCNO1; barrier 293 ± 3 kJ/mol, reaction energy -10 ± 3 kJ/mol  ([1,5] hydrogen shift)
3. CC12NCC1=CCCNO2; barrier 322 ± 3 kJ/mol, reaction energy 27 ± 3 kJ/mol

# N/C(=N/N=C/N1CO1)SS
1. [NH2+]=C(/N=N/C=N\C[O-])SS; barrier 97 ± 9 kJ/mol, reaction energy 81 ± 9 kJ/mol  (ring opening)
2. N=C(N/N=C/N1CO1)SS; barrier 213 ± 3 kJ/mol, reaction energy 32 ± 3 kJ/mol  ([1,3] hydrogen shift)
3. NC(=S)/N=N/C(S)N1CO1; barrier 248 ± 9 kJ/mol, reaction energy 47 ± 3 kJ/mol  ([1,5] shift of a group)

# C=C(F)CCF.COCBS
1. COCB(S)CC(F)CCF; barrier 55 ± 3 kJ/mol, reaction energy -126 ± 3 kJ/mol  (addition)
2. COCBSC(C)(F)CCF; barrier 203 ± 3 kJ/mol, reaction energy -81 ± 3 kJ/mol  (addition)
3. CCC(F)(CCF)OCBS; barrier 355 ± 3 kJ/mol, reaction energy -147 ± 3 kJ/mol

# C#C[C@]1(Br)C[C@@H](O)N1C
1. Br.C#C/C(CC=O)=N\C; barrier 55 ± 3 kJ/mol, reaction energy 26 ± 3 kJ/mol  (loss of hydrogen bromide)
2. Br.C#CC1=CC(O)N1C; barrier 139 ± 3 kJ/mol, reaction energy 118 ± 3 kJ/mol  (loss of hydrogen bromide)
3. C=C=C(Br)CC(O)N=C; barrier 174 ± 3 kJ/mol, reaction energy -21 ± 3 kJ/mol
4. C#CC(Br)(CC=O)NC; barrier 186 ± 3 kJ/mol, reaction energy -35 ± 3 kJ/mol
5. C#CC(=C)Br.C/N=C/O; barrier 245 ± 9 kJ/mol, reaction energy 46 ± 3 kJ/mol  (retro-[2+2] cycloaddition)
6. OC1CC2=C(Br)CCN21; barrier 266 ± 3 kJ/mol, reaction energy -93 ± 3 kJ/mol
7. C#CC1(Br)C=CN1C.O; barrier 290 ± 3 kJ/mol, reaction energy 126 ± 3 kJ/mol  (loss of water)
8. C#CC(C)(Br)N(C)C=O; barrier 355 ± 3 kJ/mol, reaction energy -78 ± 3 kJ/mol